Calculated relative energies of isomers, kJ/mol (gas phase, no zero-point energy; best shapes found)

C[C@@H]1OCO[C@H]1N  0
C=CC(N)OCO  60 ± 2
C[C@@H]1N[C@H]1OCO  106 ± 2

CC1=CCCOC1(C)N  0
C/C=C/CCOC(C)=N  35 ± 3
CC(=N)/C(C)=C\CCO  41 ± 3
C=C/C=C(/C)C(C)(N)O  55 ± 3
C[C@@]12CCCO[C@]1(C)N2  60 ± 3

C/C=C/C(CO)CO  0
CCC=C(CO)CO  1 ± 1
CC1CC1(CO)CO  19 ± 1
OCCC(O)C1CC1  24 ± 1
OCC(CO)C1CC1  28 ± 1
CC[C@@H]1OC[C@H]1CO  35 ± 1

CCOC(=C=O)C(=S)C=O  0
O=C=C1OCCOCC1=S  22 ± 3
C=COCC(=S)C(=O)C=O  40 ± 3
O=C=C1OCCOC=C1S  51 ± 3
C=C(S)C(=C=O)OCC=O  59 ± 3
O=C=C=C(S)COCC=O  77 ± 3